OC/C=C/CCl with 8 partners: lowest calculated barriers found (gas phase, electronic energies; relative to separate molecules; ±0.6 kcal/mol)

| partner | products | barrier (kcal/mol) | reaction energy (kcal/mol) |
|---|---|---|---|
| formonitrile oxide | OC[C@H]1ON=C[C@@H]1CCl | 12.8 | -46.6 |
| 1,3-butadiene | OC[C@H]1CC=CC[C@@H]1CCl | 22.8 | -43.9 |
| ethanol | CCOC(CO)CCCl | 50.5 | -17.0 |
| cyclopentadiene | OC[C@H]1[C@H](CCl)[C@@H]2C=C[C@H]1C2 | 21.7 | -29.8 |
| methylborane | CBC(CCl)CCO | -3.5 | -32.2 |
| water | OCC(O)CCCl | 52.4 | -16.5 |
| methanethiol | CSC(CO)CCCl | 41.5 | -26.2 |
| vinyl alcohol | O=CCC(CO)CCCl | 27.3 | -32.1 |